Calculated reactions, lowest barriers found (gas phase, no zero-point energy; reactants and products apart; closed-shell steps only)

C#[N+][O-].C=C/C=C/C=O

| product | barrier (kJ/mol) | reaction energy (kJ/mol) |
|---|---|---|
| O=C/C=C/C1CC=NO1 | 47 ± 3 | -178 ± 3 |
| C=CC1C=COC=NO1 | 118 ± 3 | -72 ± 3 |

C#N.O=C/C=C\OC(F)(F)F

| product | barrier (kJ/mol) | reaction energy (kJ/mol) |
|---|---|---|
| FC(F)(F)OC1C=COC=N1 | 129 ± 3 | -83 ± 3 |
| C=NC(C=C=O)OC(F)(F)F | 211 ± 3 | -18 ± 3 |

CP(C)CN.CS

| product | barrier (kJ/mol) | reaction energy (kJ/mol) |
|---|---|---|
| CPC.CSCN | 290 ± 2 | 11 ± 2 |
| CSCP(C)C.N | 295 ± 9 | -45 ± 2 |

CC(N)/N=C/F.FC1CC(Cl)=N1

| product | barrier (kJ/mol) | reaction energy (kJ/mol) |
|---|---|---|
| C[C@@H](N)N[C@H](F)N1C(Cl)=C[C@@H]1F | 181 ± 4 | -33 ± 4 |

COC(=O)C(C)(N)CCO

| product | barrier (kJ/mol) | reaction energy (kJ/mol) |
|---|---|---|
| CO[C@@]1(O)OCC[C@@]1(C)N | 201 ± 3 | 25 ± 3 |
| CC1(N)CCOC1=O.CO | 205 ± 3 | 38 ± 3 |
| COC(=O)/C(C)=C/CO.N | 297 ± 3 | 73 ± 3 |
| C=CC(C)(N)C(=O)OC.O | 310 ± 3 | 57 ± 3 |
| CC1(CCO)NC1=O.CO | 325 ± 3 | 219 ± 3 |
| C=O.COC(=O)C(C)(C)N | 404 ± 3 | 79 ± 3 |

Br.NC(=O)/C=C/C=O

| product | barrier (kJ/mol) | reaction energy (kJ/mol) |
|---|---|---|
| N/C(O)=C/C(Br)C=O | 28 ± 2 | 11 ± 2 |
| NC(O)(Br)/C=C/C=O | 43 ± 2 | 16 ± 2 |
| NC(=O)/C=C/C(O)Br | 86 ± 3 | -46 ± 3 |